Calculated reactions, lowest barriers found (electronic energies, gas phase; products apart, ions in contact; closed-shell steps only; machine-learned potential)

Reactions of CCC/N=C1\CCO1

| product | barrier (kcal/mol) | reaction energy (kcal/mol) | kind |
|---|---|---|---|
| C=C.CCCN=C=O | 49.1 ± 0.6 | -4.3 ± 0.6 | retro-[2+2] cycloaddition |
| C=NC1=CCO1.CC | 91.1 ± 0.6 | 36.8 ± 0.6 | loss of ethane |

Reactions of C/N=C1/C[C@@H](O)[C@@]1(N)Cl

| product | barrier (kcal/mol) | reaction energy (kcal/mol) | kind |
|---|---|---|---|
| C/N=C1/CC(O)C1=N.Cl | 25.8 ± 0.6 | 18.6 ± 0.6 | loss of hydrogen chloride |
| CN/C(CC=O)=C(/N)Cl | 48.6 ± 0.6 | -5.5 ± 0.6 |  |
| C=NC1=C(N)C(O)C1.Cl | 59.1 ± 0.7 | 17.8 ± 0.6 | loss of hydrogen chloride |
| C/N=C1/C=CC1(N)Cl.O | 68.0 ± 0.6 | 17.4 ± 0.6 | loss of water |

Reactions of CC[Si@@]1(F)O[C@@H](Br)CS1

| product | barrier (kcal/mol) | reaction energy (kcal/mol) | kind |
|---|---|---|---|
| CC[Si](F)(Br)SCC=O | 36.3 ± 0.7 | 9.7 ± 0.7 |  |
| Br.CC[Si]1(F)OC=CS1 | 39.9 ± 0.6 | 17.4 ± 0.7 | loss of hydrogen bromide |
| CC[SiH](F)SCC(=O)Br | 79.7 ± 0.7 | 37.7 ± 0.6 |  |
| CC[Si](O)(F)S/C=C/Br | 79.7 ± 0.7 | 10.7 ± 0.6 |  |

Reactions of CCC/C=C\CP(=O)(O)O

| product | barrier (kcal/mol) | reaction energy (kcal/mol) | kind |
|---|---|---|---|
| CCC/C=C\CP(=O)([O-])[OH2+] | 46.2 ± 0.7 | 31.8 ± 0.7 | [1,3] hydrogen shift |
| CC/C=C/C1CP1(O)(O)O | 58.5 ± 0.7 | 55.6 ± 0.7 |  |
| C=C.C=CCCP(=O)(O)O | 60.6 ± 0.7 | 26.7 ± 0.7 | loss of ethylene |
| CC/C=C\C1CP1(O)(O)O | 61.6 ± 0.7 | 57.9 ± 0.7 |  |
| CCCC1CCP(=O)(O)O1 | 62.5 ± 0.8 | -8.0 ± 0.7 |  |
| CCC/C=C\C=P(O)(O)O | 64.3 ± 0.7 | 38.7 ± 0.7 | [1,3] hydrogen shift |
| CCCC1OP2(O)(O)CC12 | 65.6 ± 0.7 | 57.7 ± 0.7 |  |
| C/C=C\CCC.O=P(=O)O | 68.9 ± 0.7 | 42.8 ± 0.7 |  |

Reactions of C/[O+]=C\C(CCl)[N+](=O)[O-]

| product | barrier (kcal/mol) | reaction energy (kcal/mol) | kind |
|---|---|---|---|
| C/[O+]=C\C=C\Cl.O=NO | 77.8 ± 2.1 | -8.3 ± 0.6 |  |

Reactions of CCC(C)OCC=N

| product | barrier (kcal/mol) | reaction energy (kcal/mol) | kind |
|---|---|---|---|
| C=CN.CCC(C)=O | 50.8 ± 0.6 | -0.4 ± 0.6 |  |
| CCC(C)O/C=C/N | 67.3 ± 0.6 | 2.2 ± 0.6 | [1,3] hydrogen shift |
| C=C=N.CCC(C)O | 80.6 ± 0.6 | 18.6 ± 0.6 |  |
| C[C@@H]1[C@H](C)OC[C@@H]1N | 85.5 ± 0.6 | -13.2 ± 0.6 |  |
| CC[C@@H]1C[C@H](N)CO1 | 87.8 ± 0.6 | -13.4 ± 0.6 |  |